Lowest calculated barriers found (electronic energies, gas phase; reactants and products apart)

C[C@]1(Cl)C(C=O)=CCC[C@@H]1O

| product | barrier (eV) | reaction energy (eV) |
|---|---|---|
| CC1=C(O)CCC=C1C=O.Cl | 2.14 ± 0.03 | 0.54 ± 0.03 |
| C=C1C(C=O)=CCCC1O.Cl | 2.21 ± 0.03 | 0.71 ± 0.03 |
| C[C@]1(Cl)[C@@H](C=O)[C@H]2CC[C@@H]1O2 | 2.93 ± 0.03 | 0.17 ± 0.03 |
| CC(Cl)/C(C=O)=C\CCC=O | 4.00 ± 0.03 | 0.64 ± 0.03 |
| CC/C=C(/C=O)C(C)(Cl)C=O | 4.08 ± 0.03 | 0.80 ± 0.03 |

---

CC(C)C(=O)CO[SiH3]

| product | barrier (eV) | reaction energy (eV) |
|---|---|---|
| CC(C)C1CO[SiH2]O1 | 2.06 ± 0.03 | -1.53 ± 0.02 |
| CC(C)/C(O)=C\O[SiH3] | 2.95 ± 0.02 | 0.53 ± 0.02 |
| CC(C)=C(O)CO[SiH3] | 3.30 ± 0.02 | 0.43 ± 0.02 |
| CC(C)[SiH2]OCC=O | 3.48 ± 0.03 | 0.03 ± 0.02 |

---

C=C1CN=C1OC(=O)OCC

| product | barrier (eV) | reaction energy (eV) |
|---|---|---|
| C=C=C(N=C)OC(=O)OCC | 1.89 ± 0.03 | 0.67 ± 0.03 |
| C=C.C=C1CN=C1OC(=O)O | 3.00 ± 0.03 | 0.92 ± 0.03 |
| C=C(C#N)COC(=O)OCC | 3.37 ± 0.03 | -1.09 ± 0.03 |
| CCOC(=O)OC1=N[C@H]2C[C@@H]12 | 3.76 ± 0.09 | 0.83 ± 0.03 |
| CCOC(=O)OC1=NC=C1C | 4.11 ± 0.04 | 1.37 ± 0.03 |

---

COC(N)ON=C=O

| product | barrier (eV) | reaction energy (eV) |
|---|---|---|
| COC=N.O=C=NO | 1.63 ± 0.03 | 0.50 ± 0.02 |
| COC1NC(O)=NO1 | 1.73 ± 0.03 | -0.68 ± 0.02 |
| COC(N)=O.N#CO | 2.05 ± 0.02 | -1.99 ± 0.02 |
| COC=N.O=CN=O | 2.50 ± 0.03 | 1.31 ± 0.09 |
| COC1NC(=O)NO1 | 2.51 ± 0.02 | -1.08 ± 0.02 |

---

C=CC(C)(CC)CC(=N)O

| product | barrier (eV) | reaction energy (eV) |
|---|---|---|
| C=CC(C)(CC)CC(N)=O | 1.51 ± 0.03 | -0.51 ± 0.03 |
| CCC1(C)CCNC(=O)C1 | 2.51 ± 0.03 | -1.18 ± 0.03 |
| C=C(N)O.C=C/C(C)=C/C | 2.74 ± 0.03 | 1.27 ± 0.03 |
| C=CC(C)(CC)CC#N.O | 2.86 ± 0.03 | 0.32 ± 0.03 |
| C=C(N)O.C=CC(=C)CC | 2.86 ± 0.03 | 1.35 ± 0.03 |

---

CC[SiH2]C(C)(Cl)OC

| product | barrier (eV) | reaction energy (eV) |
|---|---|---|
| CC[Si@H](Cl)[C@H](C)OC | 1.27 ± 0.02 | -1.50 ± 0.02 |
| CC/[SiH]=C(/C)OC.Cl | 2.07 ± 0.02 | 1.82 ± 0.02 |
| CC[Si@H](OC)[C@@H](C)Cl | 2.42 ± 0.02 | -1.66 ± 0.02 |
| C=C(Cl)[SiH2]CC.CO | 3.01 ± 0.02 | 0.75 ± 0.03 |
| CC/[SiH]=C(/C)Cl.CO | 3.22 ± 0.02 | 1.62 ± 0.02 |

---

C=C(C)[C@]1(N)C(=O)C[C@H]1N

| product | barrier (eV) | reaction energy (eV) |
|---|---|---|
| C=C(C)/C(N)=C(/O)CC=N | 0.97 ± 0.03 | 0.00 ± 0.03 |
| C=C(C)C(N)=C=O.C=CN | 1.57 ± 0.03 | 1.07 ± 0.03 |
| CC(C)=C(N)C(=O)CC=N | 2.26 ± 0.09 | -0.45 ± 0.03 |
| CC(C)=C(N)C(N)C=C=O | 2.51 ± 0.03 | 0.01 ± 0.03 |

---

CC#CC1=C(C)C1CC

| product | barrier (eV) | reaction energy (eV) |
|---|---|---|
| C=C1C(=C=CC)C1CC | 2.34 ± 0.02 | 0.07 ± 0.02 |
| C=C=C=C1[C@H](C)[C@@H]1CC | 3.22 ± 0.02 | 0.07 ± 0.02 |

---

CC(S)/C=C\F.CC=C=C=CC

| product | barrier (eV) | reaction energy (eV) |
|---|---|---|
| CC=C=C1[C@H]([C@@H](C)S)[C@H](F)[C@H]1C | 1.45 ± 0.09 | -1.40 ± 0.04 |
| CC=C=C[C@H](C)S[C@H](C)/C=C\F | 1.71 ± 0.09 | -1.32 ± 0.04 |
| CCC#C[C@H](C)S[C@@H](C)/C=C\F | 1.71 ± 0.04 | -1.21 ± 0.04 |

---

CC(=N)C(=N)NC(=O)OCl

| product | barrier (eV) | reaction energy (eV) |
|---|---|---|
| CC(=N)C#N.N=C(O)OCl | 2.00 ± 0.03 | 1.53 ± 0.03 |
| CC(=N)/C(N)=N\C(=O)OCl | 2.23 ± 0.03 | 0.41 ± 0.03 |
| CC(=N)C(=N)N=C=O.OCl | 2.60 ± 0.03 | 0.99 ± 0.03 |
| CC(=N)C(=N)/N=C(/O)OCl | 2.63 ± 0.03 | 1.26 ± 0.03 |

---

O=C(F)/N=C1\CO1

| product | barrier (eV) | reaction energy (eV) |
|---|---|---|
| O=C1COC(F)=N1 | 0.60 ± 0.02 | -1.29 ± 0.02 |
| O=C=NC(=O)CF | 0.99 ± 0.02 | -1.47 ± 0.02 |

---

N=CC(Cl)C1=CCS1

| product | barrier (eV) | reaction energy (eV) |
|---|---|---|
| C=CC(=S)C(Cl)C=N | 1.30 ± 0.02 | -0.09 ± 0.02 |
| N/C=C(/Cl)C1=CCS1 | 2.75 ± 0.02 | -0.17 ± 0.02 |
| N=CC1SCC=C1Cl | 2.89 ± 0.03 | -0.80 ± 0.02 |
| Cl.N=C=CC1=CCS1 | 2.90 ± 0.09 | 0.80 ± 0.02 |
| N=CC(Cl)=C=CCS | 3.49 ± 0.02 | 0.56 ± 0.03 |